Computed reactions, easiest found (gas phase, electronic energies; products apart, ions in contact; closed-shell steps only; machine-learned potential)

**CC/N=C(\C)O**
  CCNC(C)=O   barrier 32.1 ± 0.4 kcal/mol, ΔE -13.3 ± 0.4 kcal/mol

* * *

**O=C(CCl)ONP**
  N=P.O=C(O)CCl   barrier 32.2 ± 0.6 kcal/mol, ΔE -18.1 ± 0.5 kcal/mol
  OC1(CCl)ONP1   barrier 61.0 ± 0.5 kcal/mol, ΔE +17.7 ± 0.5 kcal/mol
  O/C(=C/Cl)ONP   barrier 73.2 ± 0.5 kcal/mol, ΔE +24.5 ± 0.5 kcal/mol

* * *

**N#C[C@@H]1C[C@@H]1C#CBr**
  C/C(C#CBr)=C/C#N   barrier 66.6 ± 2.1 kcal/mol, ΔE -12.0 ± 0.6 kcal/mol
  C=C(C#CBr)CC#N   barrier 68.0 ± 2.1 kcal/mol, ΔE -8.6 ± 0.6 kcal/mol

* * *

**PC12CN1C2**
  C=NC(=C)P   barrier 38.0 ± 0.4 kcal/mol, ΔE -23.2 ± 0.4 kcal/mol
  C=NCC#[PH2]   barrier 47.4 ± 0.4 kcal/mol, ΔE +33.6 ± 0.3 kcal/mol
  P=C1CNC1   barrier 47.7 ± 0.3 kcal/mol, ΔE -12.5 ± 0.3 kcal/mol

* * *

**CCOC1=CC1F**
  CCOC1(F)C=C1   barrier 41.6 ± 0.5 kcal/mol, ΔE -1.4 ± 0.5 kcal/mol
  C=C.O=C1CC1F   barrier 51.0 ± 0.5 kcal/mol, ΔE +11.7 ± 0.5 kcal/mol
  C=C.OC1=CC1F   barrier 66.5 ± 0.5 kcal/mol, ΔE +19.2 ± 0.5 kcal/mol
  CCC(F)C=C=O   barrier 80.3 ± 0.6 kcal/mol, ΔE -45.3 ± 0.5 kcal/mol

* * *

**CO[C@@H](CCl)[C@@](C)(N)O**
  COC(CCl)C(C)=O.N   barrier 41.0 ± 0.6 kcal/mol, ΔE +10.3 ± 0.6 kcal/mol
  COC(CCl)C(C)=N.O   barrier 59.6 ± 0.6 kcal/mol, ΔE +13.8 ± 0.6 kcal/mol
  C=COC.CC(N)=O.Cl   barrier 61.0 ± 0.7 kcal/mol, ΔE +15.0 ± 0.6 kcal/mol
  CC(N)(O)/C=C/Cl.CO   barrier 70.9 ± 0.6 kcal/mol, ΔE +20.1 ± 0.6 kcal/mol

* * *

**COS(=O)(=O)OCc1ccc(Cl)cc1**
  C=C1C=CC(Cl)=CC1OS(=O)(=O)OC   barrier 44.7 ± 1.0 kcal/mol, ΔE +31.3 ± 1.0 kcal/mol
  COS(=O)(=O)OCC1=CCC(Cl)=C=C1   barrier 115.1 ± 1.0 kcal/mol, ΔE +77.1 ± 1.0 kcal/mol

* * *

**C/N=C(\N)NCO**
  C/N=C(\[NH-])[NH2+]CO   barrier 49.1 ± 0.5 kcal/mol, ΔE +31.0 ± 0.5 kcal/mol
  CN/C(N)=N/CO   barrier 49.4 ± 0.5 kcal/mol, ΔE +2.8 ± 0.5 kcal/mol
  C=N/C(N)=N/C.O   barrier 55.0 ± 0.5 kcal/mol, ΔE +19.9 ± 0.5 kcal/mol
  C=O.CN=C(N)N   barrier 55.9 ± 0.5 kcal/mol, ΔE +21.1 ± 0.5 kcal/mol

* * *

**CNCOC(C)(Cl)SN**
  CNCOC(C)(N)SCl   barrier 39.5 ± 0.7 kcal/mol, ΔE -2.7 ± 0.6 kcal/mol
  CNC/[O+]=C(\C)Cl.N[S-]   barrier 60.1 ± 2.1 kcal/mol, ΔE +58.8 ± 2.1 kcal/mol
  C=C(Cl)OCNC.NS   barrier 68.0 ± 0.7 kcal/mol, ΔE +26.8 ± 0.6 kcal/mol
  C=C(Cl)SN.CNCO   barrier 76.5 ± 0.7 kcal/mol, ΔE +19.9 ± 0.6 kcal/mol

* * *

**C#CC(C)(F)CBr**
  C#C/C(C)=C/Br.F   barrier 61.2 ± 0.5 kcal/mol, ΔE +10.4 ± 0.5 kcal/mol
  C#CC(=C)CBr.F   barrier 62.5 ± 0.5 kcal/mol, ΔE +11.6 ± 0.5 kcal/mol
  CC(=C=CF)CBr   barrier 65.0 ± 0.5 kcal/mol, ΔE +1.4 ± 0.5 kcal/mol
  CC1(F)C/C1=C\Br   barrier 71.2 ± 2.1 kcal/mol, ΔE +5.0 ± 0.5 kcal/mol
  C#CC(F)(Br)CC   barrier 77.3 ± 0.6 kcal/mol, ΔE +2.6 ± 0.5 kcal/mol
  CC(F)=C=CCBr   barrier 79.8 ± 2.1 kcal/mol, ΔE -0.6 ± 0.5 kcal/mol
  C=C1CC1(F)CBr   barrier 106.2 ± 0.5 kcal/mol, ΔE +6.8 ± 0.5 kcal/mol
  C#C.C=C(F)CBr   barrier 107.3 ± 0.5 kcal/mol, ΔE +26.8 ± 0.5 kcal/mol
  C#C.C/C(F)=C/Br   barrier 108.2 ± 0.5 kcal/mol, ΔE +26.6 ± 0.5 kcal/mol
  C#CC(=C)F.CBr   barrier 115.4 ± 0.5 kcal/mol, ΔE +24.8 ± 0.5 kcal/mol

* * *

**CCC(C)SCOC**
  CCC(C)=S.COC   barrier 67.0 ± 0.6 kcal/mol, ΔE +19.2 ± 0.6 kcal/mol
  C=S.CCC(C)OC   barrier 74.2 ± 0.6 kcal/mol, ΔE +25.1 ± 0.6 kcal/mol
  C=O.CCC(C)SC   barrier 74.4 ± 0.6 kcal/mol, ΔE +9.9 ± 0.6 kcal/mol
  COC.C[C@@H]1S[C@@H]1C   barrier 85.6 ± 2.1 kcal/mol, ΔE +20.2 ± 0.6 kcal/mol
  COCSCC(C)C   barrier 96.9 ± 0.6 kcal/mol, ΔE +1.2 ± 0.6 kcal/mol

* * *

**C[C@@H]1OCC[C@@H](F)C1=S**
  C/C=C(\S)C(F)CC=O   barrier 52.6 ± 0.6 kcal/mol, ΔE +2.9 ± 0.7 kcal/mol
  C/C=C(/S)C(F)CC=O   barrier 56.4 ± 0.6 kcal/mol, ΔE +5.1 ± 0.6 kcal/mol
  CC1OCC=CC1=S.F   barrier 62.0 ± 0.6 kcal/mol, ΔE +7.2 ± 0.6 kcal/mol
  C=CC(=S)C(F)CCO   barrier 71.1 ± 0.6 kcal/mol, ΔE +11.8 ± 0.6 kcal/mol
  CC(C=S)OC/C=C/F   barrier 72.5 ± 2.1 kcal/mol, ΔE +25.5 ± 0.6 kcal/mol
  C=COCCC(F)C=S   barrier 72.6 ± 2.1 kcal/mol, ΔE +23.5 ± 0.6 kcal/mol